Calculated reactions, lowest barriers found (electronic energies, gas phase; relative to the pair in contact; products in contact; machine-learned potential, ±0.03 eV)

{"reactant": "COC(=O)OCc1ccc(OC)cc1.[OH-]", "reactions_ev": [{"product": "COC(=O)[O-].COc1ccc(CO)cc1", "barrier": 0.56, "reaction_energy": -2.0, "type": "substitution at carbon"}]}